Loss of methanethiol, calculated (gas phase, no zero-point energy; products apart; closed-shell steps only; from a machine-learned potential)

(barrier, reaction energy; kcal/mol)
CSC(F)/C(Cl)=N\N | CS.N=N/C(Cl)=C\F | 54.3 ± 0.6 | 31.8 ± 0.6
CSN(C)/C=C\N | C/N=C/C=N.CS | 31.0 ± 0.6 | 6.4 ± 0.5
CSC(N)CBN | CS.N=CCBN | 45.7 ± 0.5 | 19.6 ± 0.5
C=C=C(O)CSC | C#CC(=C)O.CS | 62.9 ± 2.1 | 21.3 ± 0.5
C=C[C@H](C)[C@@H](O)SC | C=C/C(C)=C/O.CS | 67.4 ± 0.6 | 17.8 ± 0.6
CCCC(N)(CCl)SC | CC/C=C(/N)CCl.CS | 51.1 ± 0.6 | 19.9 ± 0.6
CCCC(N)(CCl)SC | CCCC(=N)CCl.CS | 48.9 ± 0.6 | 17.2 ± 0.6
CSC(C)OCCl | C=COCCl.CS | 64.8 ± 0.5 | 25.4 ± 0.5
CSC(N)CBN | CS.NB/C=C/N | 48.6 ± 0.5 | 14.1 ± 0.5
C=C[C@H](C)[C@@H](O)SC | C=CC(C)C=O.CS | 50.0 ± 0.6 | 15.6 ± 0.6